Computed reactions, easiest found (electronic energies, gas phase; products apart; ±0.6 kcal/mol)

Reactant: O=C=C1NC(Cl)CC1=O
Product: Cl.O=C=C1N=CCC1=O
Reaction energy: +7.9 kcal/mol
Barrier: 26.3 kcal/mol

Reactant: O=C=C1NC(Cl)CC1=O
Product: Cl.O=C=C1NC=CC1=O
Reaction energy: +9.6 kcal/mol
Barrier: 69.9 kcal/mol

Reactant: O=C=C1NC(Cl)CC1=O
Product: O=C=C1NC(Cl)C=C1O
Reaction energy: +13.9 kcal/mol
Barrier: 79.6 kcal/mol

Reactant: O=C=C1NC(Cl)CC1=O
Product: O=C=CNC(Cl)C=C=O
Reaction energy: +25.4 kcal/mol
Barrier: 79.7 kcal/mol

Reactant: O=C=C1NC(Cl)CC1=O
Product: O=CC/C(Cl)=[NH+]\C#C[O-]
Reaction energy: +48.2 kcal/mol
Barrier: 79.9 kcal/mol